Computed activation energies (gas phase, electronic energies; closed-shell steps only; from a machine-learned potential)

C=CCCC(=S)C#N

| product | barrier (kcal/mol) | kind |
|---|---|---|
| C=CCSC(=C)C#N | 21.7 ± 0.6 | [3,3] sigmatropic shift |
| N#C[C@]12CC[C@H](C1)S2 | 41.0 ± 2.1 |  |
| CC1CC=C(C#N)S1 | 43.1 ± 2.1 |  |
| C1=NC2CCC=1SC2 | 45.9 ± 0.6 |  |
| C1=NCC2CCC=1S2 | 48.7 ± 0.6 |  |
| N#CC1=CCCCS1 | 53.3 ± 0.6 |  |
| C=CC/C=C(/S)C#N | 59.3 ± 0.6 | [1,3] hydrogen shift |

CNCNCCCC=O

| product | barrier (kcal/mol) | kind |
|---|---|---|
| C=NCCCC=O.CN | 56.4 ± 0.6 | loss of methylamine |
| C=NC.NCCCC=O | 59.9 ± 0.6 |  |
| C=CNCNC.C=CO | 65.6 ± 2.1 |  |
| C=CCC=O.CNCN | 72.8 ± 0.6 |  |